Calculated reactions, lowest barriers found (electronic energies, gas phase; reactants and products apart; closed-shell steps only; machine-learned potential)

**C=C(C)CCF.NNC=C=O**
* CC(C)(CCF)C(=O)/C=N\N, reaction energy -48.8 ± 0.8 kcal/mol; activation energy 27.3 ± 0.8 kcal/mol  (addition)
* CC(CCF)COC#CNN, reaction energy +14.6 ± 0.8 kcal/mol; activation energy 46.3 ± 0.8 kcal/mol  (addition)

**N=C=C1CCC1Cl**
* Cl.N#CC1=CCC1, reaction energy -7.5 ± 0.5 kcal/mol; activation energy 34.1 ± 0.5 kcal/mol  (loss of hydrogen chloride)
* N=C(Cl)C1=CCC1, reaction energy -13.3 ± 0.5 kcal/mol; activation energy 34.9 ± 0.5 kcal/mol  ([1,3] shift of a group)
* Cl[C@H]1CC[C@@]12C=N2, reaction energy +12.6 ± 0.5 kcal/mol; activation energy 64.0 ± 0.5 kcal/mol

**FC12CN=CC1=CCO2**
* C1=NCc2occc21.F, reaction energy +1.9 ± 0.6 kcal/mol; activation energy 48.6 ± 0.6 kcal/mol  (loss of hydrogen fluoride)
* FC12C=NC=C1CCO2, reaction energy +7.4 ± 0.6 kcal/mol; activation energy 75.8 ± 0.7 kcal/mol  ([1,5] hydrogen shift)
* OC/C=C1/C=NC=C1F, reaction energy +11.4 ± 0.7 kcal/mol; activation energy 82.2 ± 0.6 kcal/mol
* C=N[C@H]1C2=C(F)OC[C@H]21, reaction energy +60.1 ± 0.6 kcal/mol; activation energy 85.2 ± 0.7 kcal/mol  ([3,5] sigmatropic shift)

**CONC(C)(O)O**
* CONC(C)=O.O, reaction energy +2.2 ± 0.5 kcal/mol; activation energy 41.6 ± 0.5 kcal/mol  (loss of water)
* CO/N=C(/C)O.O, reaction energy +1.2 ± 0.5 kcal/mol; activation energy 49.1 ± 0.5 kcal/mol  (loss of water)

**CCC1=NCC(O)C1**
* CCC1=NCC=C1.O, reaction energy +8.2 ± 0.6 kcal/mol; activation energy 63.5 ± 0.6 kcal/mol  (loss of water)
* C=C(CC)NCC=O, reaction energy +13.8 ± 0.6 kcal/mol; activation energy 70.1 ± 0.6 kcal/mol
* C=NC(CC)CC=O, reaction energy +16.8 ± 0.6 kcal/mol; activation energy 80.3 ± 0.6 kcal/mol
* CC/C(CC=O)=N/C, reaction energy +14.2 ± 0.6 kcal/mol; activation energy 86.1 ± 0.6 kcal/mol
* CC/C(C)=N/CC=O, reaction energy +11.6 ± 0.6 kcal/mol; activation energy 88.2 ± 0.6 kcal/mol

**O=C([SiH3])C1(O)CCBO1**
* O[C@]1([SiH3])O[C@]12CCBO2, reaction energy +18.0 ± 0.6 kcal/mol; activation energy 49.1 ± 0.7 kcal/mol
* O[C@]12CC[C@@]1([SiH3])OBO2, reaction energy -21.1 ± 0.7 kcal/mol; activation energy 49.1 ± 0.6 kcal/mol
* BOC1(O)CC[SiH2]C1=O, reaction energy +6.3 ± 0.6 kcal/mol; activation energy 49.6 ± 0.6 kcal/mol
* O=C([SiH3])C(=O)CCBO, reaction energy +3.9 ± 0.6 kcal/mol; activation energy 52.2 ± 0.6 kcal/mol
* O=C([SiH3])/C(O)=C\CBO, reaction energy +10.0 ± 0.6 kcal/mol; activation energy 64.8 ± 0.7 kcal/mol
* O.O=C([SiH3])C1=CCBO1, reaction energy +18.3 ± 0.6 kcal/mol; activation energy 75.2 ± 0.6 kcal/mol  (loss of water)
* CCBOC(=O)C(=O)[SiH3], reaction energy +7.5 ± 0.6 kcal/mol; activation energy 83.2 ± 0.6 kcal/mol

**CO[C@H]1C[C@@H]2O[C@@H]2[C@]1(F)CCl**
* CO[C@H]1C=C[C@H](O)[C@]1(F)CCl, reaction energy -7.4 ± 0.8 kcal/mol; activation energy 64.3 ± 0.8 kcal/mol
* CO[C@H]1CCC(=O)[C@]1(F)CCl, reaction energy -21.5 ± 0.8 kcal/mol; activation energy 68.0 ± 2.2 kcal/mol
* CO[C@H]1CC(=O)C[C@]1(F)CCl, reaction energy -27.1 ± 0.8 kcal/mol; activation energy 68.6 ± 2.1 kcal/mol

**N=NC(=O)Cl.PC1OCO1**
* [O-]/C(Cl)=N/[NH2+]PC1OCO1, reaction energy -19.8 ± 0.7 kcal/mol; activation energy 20.8 ± 0.7 kcal/mol  (addition)
* [NH-]/[N+](PC1OCO1)=C(/O)Cl, reaction energy +7.4 ± 0.7 kcal/mol; activation energy 44.4 ± 0.7 kcal/mol  (addition)

**C#CN(O)C#CC(=C)C**
* C=[C-][N+](=O)C#CC(=C)C, reaction energy +7.0 ± 0.6 kcal/mol; activation energy 54.7 ± 0.6 kcal/mol  ([1,4] hydrogen shift)

**FC1NB2OCCC=C21**
* N=CC1=CCCOB1F, reaction energy -43.3 ± 0.6 kcal/mol; activation energy 45.2 ± 0.7 kcal/mol
* N=BOCCC=C=CF, reaction energy +36.1 ± 0.6 kcal/mol; activation energy 57.3 ± 0.6 kcal/mol
* FC1C#CCCOBN1, reaction energy +21.9 ± 0.6 kcal/mol; activation energy 66.1 ± 0.6 kcal/mol
* C=C/C=C1\B(O)NC1F, reaction energy -9.8 ± 0.6 kcal/mol; activation energy 69.9 ± 0.6 kcal/mol
* FC1/C=C/CCO/B=N/1, reaction energy +23.6 ± 0.6 kcal/mol; activation energy 89.4 ± 0.7 kcal/mol
* FC1[NH2+][B-]2=C1C=CCO2, reaction energy +36.2 ± 0.6 kcal/mol; activation energy 94.4 ± 0.6 kcal/mol  (hydrogen shift)

**C#CC(=C)C(OC)SCCO**
* C#C/C(C)=C\OC.OCC=S, reaction energy +15.8 ± 0.8 kcal/mol; activation energy 37.2 ± 0.8 kcal/mol
* C#C/C(C)=C/OC.OCC=S, reaction energy +14.8 ± 0.8 kcal/mol; activation energy 37.9 ± 0.8 kcal/mol
* C#C/C(C)=C/SCCO.C=O, reaction energy +5.4 ± 0.8 kcal/mol; activation energy 46.7 ± 0.8 kcal/mol  (loss of formaldehyde)
* C#C/C(C)=C\SCCO.C=O, reaction energy +5.5 ± 0.8 kcal/mol; activation energy 49.9 ± 0.8 kcal/mol  (loss of formaldehyde)
* C#C[C@H]1COCCS[C@@H]1OC, reaction energy -8.7 ± 0.8 kcal/mol; activation energy 62.4 ± 0.8 kcal/mol
* C=C1COC(SCCO)C1=C, reaction energy -34.0 ± 0.8 kcal/mol; activation energy 66.6 ± 2.1 kcal/mol

**CC(=N)C1CC1.FC1N=CCO1**
* C[C@H](N[C@@H]1COC(F)=N1)C1CC1, reaction energy -13.7 ± 0.8 kcal/mol; activation energy 38.7 ± 0.8 kcal/mol  (addition)
* C[C@](N)(C1CC1)[C@H]1COC(F)=N1, reaction energy -20.2 ± 0.8 kcal/mol; activation energy 48.0 ± 0.8 kcal/mol  (addition)